[1,2] shift of a group, calculated barrier and reaction energy (gas phase, electronic energies; closed-shell steps only; from a machine-learned potential)

barrier, reaction energy in kcal/mol
- O=C=C1C=C2CC1O2 → O=C=C1[C@H]2[C]O[C@@H]1C2: 13.3 ± 2.0, -18.2 ± 2.0
- C[BH2-]C=C=[NH2+] → BC(C)[C]N: 18.6 ± 0.4, 4.9 ± 0.3
- COC(N)([O-])/C=C/CN → COC(=O)C(N)[CH-]CN: 28.6 ± 0.6, 15.4 ± 0.7
- N#C/C(CO)=N\O → [C-]#[N+]/C(CO)=N\O: 56.3 ± 0.5, 19.9 ± 0.5
- CC[N+](=O)[O-] → CCON=O: 65.5 ± 0.4, 2.6 ± 0.3
- CP(C)(=O)CC[N+](=O)[O-] → CP(C)(=O)CCON=O: 65.5 ± 0.7, 2.7 ± 0.6
- C#CCC[N+](=O)[O-] → C#CCCON=O: 65.9 ± 0.5, 1.6 ± 0.5
- O=[N+]([O-])CCc1ccc(C(F)(F)F)cc1 → O=NOCCc1ccc(C(F)(F)F)cc1: 66.2 ± 1.1, 2.2 ± 1.1
- C#CCCOP(=O)(OC)OC → [C]=CCCOP(=O)(OC)OC: 66.3 ± 0.8, 47.4 ± 0.8
- COC(=O)CCN[N+](=O)[O-] → COC(=O)CCNON=O: 67.2 ± 2.1, 23.0 ± 0.7
- [N-]=[N+]=NC(=O)CC[N+](=O)[O-] → [N-]=[N+]=NC(=O)CCON=O: 67.7 ± 0.7, 2.9 ± 0.7
- N[C@]12CCC[C@H](CS1)C2 → N[C-]1CCCC2C[S+]1C2: 104.9 ± 2.1, 79.3 ± 0.6